Lowest calculated barriers found (gas phase, electronic energies; products apart, ions in contact; machine-learned potential)

reactant: C=CCC(N)O
product: C=CCC=O.N
barrier: 1.80 ± 0.02 eV
reaction energy: 0.53 ± 0.02 eV

reactant: C=CCC(N)O
product: C=CC.NC=O
barrier: 1.93 ± 0.02 eV
reaction energy: 0.02 ± 0.02 eV

reactant: C=CCC(N)O
product: C=CC.N=CO
barrier: 2.14 ± 0.02 eV
reaction energy: 0.49 ± 0.02 eV

reactant: C=CCC(N)O
product: C=CCC=N.O
barrier: 2.52 ± 0.02 eV
reaction energy: 0.63 ± 0.02 eV

reactant: C=CCC(N)O
product: C=C/C=C\N.O
barrier: 2.54 ± 0.02 eV
reaction energy: 0.48 ± 0.02 eV

reactant: C=CCC(N)O
product: C=C/C=C/N.O
barrier: 2.63 ± 0.02 eV
reaction energy: 0.47 ± 0.02 eV

reactant: C=CCC(N)O
product: C[C@@H]1C[C@H](N)O1
barrier: 2.95 ± 0.02 eV
reaction energy: 0.17 ± 0.02 eV

* * *

reactant: COCC(N)(O)c1ccc(N)cc1
product: COCC(=O)c1ccc(N)cc1.N
barrier: 1.81 ± 0.04 eV
reaction energy: 0.38 ± 0.04 eV

reactant: COCC(N)(O)c1ccc(N)cc1
product: COCC(=N)c1ccc(N)cc1.O
barrier: 2.58 ± 0.04 eV
reaction energy: 0.59 ± 0.04 eV

* * *

reactant: O=CC(=O)C(F)(Cl)CCO
product: O=C[C@@]1(O)OCC[C@]1(F)Cl
barrier: 1.52 ± 0.03 eV
reaction energy: -0.55 ± 0.03 eV

reactant: O=CC(=O)C(F)(Cl)CCO
product: Cl.O=CC(=O)/C(F)=C/CO
barrier: 2.49 ± 0.03 eV
reaction energy: 0.69 ± 0.03 eV

reactant: O=CC(=O)C(F)(Cl)CCO
product: O[C]C(F)(Cl)CCO.[C-]#[O+]
barrier: 2.57 ± 0.03 eV
reaction energy: 2.06 ± 0.03 eV

reactant: O=CC(=O)C(F)(Cl)CCO
product: O=C[C@@]1(O)OCC[C@@]1(F)Cl
barrier: 2.83 ± 0.03 eV
reaction energy: -0.52 ± 0.03 eV

reactant: O=CC(=O)C(F)(Cl)CCO
product: C=CC(F)(Cl)C(=O)C=O.O
barrier: 3.05 ± 0.03 eV
reaction energy: 0.65 ± 0.03 eV

reactant: O=CC(=O)C(F)(Cl)CCO
product: C=O.CC(F)(Cl)C(=O)C=O
barrier: 4.18 ± 0.03 eV
reaction energy: 0.76 ± 0.03 eV

* * *

reactant: C[C@@H](N)C(=O)[C@@H]1C=N1
product: [C-]#[N+]CC(=O)C(C)N
barrier: 1.83 ± 0.02 eV
reaction energy: -0.69 ± 0.02 eV

reactant: C[C@@H](N)C(=O)[C@@H]1C=N1
product: CC(N)C(=O)CC#N
barrier: 1.86 ± 0.09 eV
reaction energy: -1.73 ± 0.02 eV

reactant: C[C@@H](N)C(=O)[C@@H]1C=N1
product: CC1[NH2+]C=NC=C1[O-]
barrier: 2.35 ± 0.03 eV
reaction energy: 0.05 ± 0.03 eV

reactant: C[C@@H](N)C(=O)[C@@H]1C=N1
product: C/C(N)=C(/[O-])C1C=[NH+]1
barrier: 2.60 ± 0.03 eV
reaction energy: 1.70 ± 0.09 eV

reactant: C[C@@H](N)C(=O)[C@@H]1C=N1
product: CC(N)/C(O)=C1C=N/1
barrier: 3.14 ± 0.02 eV
reaction energy: 1.02 ± 0.03 eV

reactant: C[C@@H](N)C(=O)[C@@H]1C=N1
product: C/C(N)=C(\O)C1C=N1
barrier: 3.22 ± 0.03 eV
reaction energy: 0.44 ± 0.02 eV

* * *

reactant: CC(N)(O)OC#CO
product: CC(N)=O.O=C=CO
barrier: 0.40 ± 0.02 eV
reaction energy: -1.24 ± 0.03 eV

reactant: CC(N)(O)OC#CO
product: CC(N)=O.OC#CO
barrier: 0.77 ± 0.02 eV
reaction energy: 0.03 ± 0.02 eV

reactant: CC(N)(O)OC#CO
product: CC(=O)OC#CO.N
barrier: 1.69 ± 0.02 eV
reaction energy: 0.11 ± 0.02 eV

* * *

reactant: NC(O)COc1ccccc1
product: N.O=CCOc1ccccc1
barrier: 1.90 ± 0.03 eV
reaction energy: 0.65 ± 0.03 eV

reactant: NC(O)COc1ccccc1
product: N=CCOc1ccccc1.O
barrier: 2.58 ± 0.03 eV
reaction energy: 0.70 ± 0.03 eV

reactant: NC(O)COc1ccccc1
product: N[C@@H]1CO[C@@]2(C=CC=CC2)O1
barrier: 3.01 ± 0.03 eV
reaction energy: 0.91 ± 0.03 eV

reactant: NC(O)COc1ccccc1
product: COc1ccccc1.N=CO
barrier: 3.74 ± 0.09 eV
reaction energy: 0.61 ± 0.03 eV

* * *

reactant: CC/C(N)=N/C(C)N
product: C/C=N\C(=N)CC.N
barrier: 1.37 ± 0.02 eV
reaction energy: 0.83 ± 0.02 eV

reactant: CC/C(N)=N/C(C)N
product: CC=N.CCC(=N)N
barrier: 2.56 ± 0.02 eV
reaction energy: 0.76 ± 0.02 eV

reactant: CC/C(N)=N/C(C)N
product: C=C/N=C(\N)CC.N
barrier: 3.40 ± 0.02 eV
reaction energy: 0.78 ± 0.02 eV

reactant: CC/C(N)=N/C(C)N
product: CC.CC(N)N=C=N
barrier: 4.30 ± 0.02 eV
reaction energy: 0.98 ± 0.02 eV

reactant: CC/C(N)=N/C(C)N
product: CCC(N)NC(C)=N
barrier: 4.52 ± 0.09 eV
reaction energy: -0.06 ± 0.02 eV

* * *

reactant: NC(O)CC(=O)O
product: C=C(O)O.NC=O
barrier: 1.63 ± 0.02 eV
reaction energy: 1.16 ± 0.02 eV

reactant: NC(O)CC(=O)O
product: N.O=CCC(=O)O
barrier: 1.71 ± 0.02 eV
reaction energy: 0.59 ± 0.02 eV

reactant: NC(O)CC(=O)O
product: NC1CC(O)(O)O1
barrier: 2.38 ± 0.02 eV
reaction energy: 0.93 ± 0.02 eV

reactant: NC(O)CC(=O)O
product: N/C=C/C(=O)O.O
barrier: 2.50 ± 0.02 eV
reaction energy: 0.43 ± 0.02 eV

reactant: NC(O)CC(=O)O
product: N=CCC(=O)O.O
barrier: 2.56 ± 0.02 eV
reaction energy: 0.61 ± 0.02 eV

reactant: NC(O)CC(=O)O
product: C=C(O)OC(N)O
barrier: 2.79 ± 0.02 eV
reaction energy: 1.22 ± 0.02 eV

reactant: NC(O)CC(=O)O
product: NC(O)C=C(O)O
barrier: 3.27 ± 0.02 eV
reaction energy: 0.86 ± 0.02 eV

* * *

reactant: NN(Br)C1=CN=C=C1
product: N/N=C1\C=C=[N+]=C1.[Br-]
barrier: 0.40 ± 0.09 eV
reaction energy: -0.47 ± 0.09 eV

reactant: NN(Br)C1=CN=C=C1
product: N=[N+](Br)[c-]1ccnc1
barrier: 2.26 ± 0.09 eV
reaction energy: -2.35 ± 0.09 eV

* * *

reactant: C=C(SCC)C(F)(S)N=O
product: C=C(SCC)C(F)([S-])[NH+]=O
barrier: 1.12 ± 0.03 eV
reaction energy: 0.52 ± 0.03 eV

reactant: C=C(SCC)C(F)(S)N=O
product: CCS/C(C)=C(\F)SN=O
barrier: 1.65 ± 0.03 eV
reaction energy: -0.32 ± 0.03 eV

reactant: C=C(SCC)C(F)(S)N=O
product: C=C(SCC)C1(F)SN1O
barrier: 1.68 ± 0.09 eV
reaction energy: 0.25 ± 0.03 eV

reactant: C=C(SCC)C(F)(S)N=O
product: CCS[C@@]1(C)S[C@@]1(F)N=O
barrier: 1.77 ± 0.04 eV
reaction energy: -0.08 ± 0.03 eV

reactant: C=C(SCC)C(F)(S)N=O
product: C=C.CC(=S)C(F)(S)N=O
barrier: 1.95 ± 0.03 eV
reaction energy: 0.98 ± 0.03 eV

reactant: C=C(SCC)C(F)(S)N=O
product: C=C(SCC)C(=S)N=O.F
barrier: 2.14 ± 0.03 eV
reaction energy: 0.43 ± 0.03 eV

* * *

reactant: CC(=O)C(C)N(O)CO
product: C[C@@H]1N(O)CO[C@]1(C)O
barrier: 1.57 ± 0.03 eV
reaction energy: -0.38 ± 0.03 eV

reactant: CC(=O)C(C)N(O)CO
product: C=O.CC(=O)C(C)NO
barrier: 1.76 ± 0.03 eV
reaction energy: 0.78 ± 0.03 eV

reactant: CC(=O)C(C)N(O)CO
product: C/C=C(\C)O.O=NCO
barrier: 2.14 ± 0.03 eV
reaction energy: 1.39 ± 0.03 eV

reactant: CC(=O)C(C)N(O)CO
product: CC(=O)/C(C)=N/CO.O
barrier: 2.50 ± 0.03 eV
reaction energy: -1.19 ± 0.03 eV

reactant: CC(=O)C(C)N(O)CO
product: C.CC1C(=O)OCN1O
barrier: 3.07 ± 0.03 eV
reaction energy: -0.28 ± 0.03 eV

* * *

reactant: OC1(/C(C#CCl)=C\F)CCN1
product: NCCC(=O)/C(C#CCl)=C\F
barrier: 1.65 ± 0.03 eV
reaction energy: -0.63 ± 0.03 eV

reactant: OC1(/C(C#CCl)=C\F)CCN1
product: F/C=C(/C#CCl)C1=NCC1.O
barrier: 2.33 ± 0.03 eV
reaction energy: 0.47 ± 0.03 eV

reactant: OC1(/C(C#CCl)=C\F)CCN1
product: F/C=C/C#CCl.O=C1CCN1
barrier: 2.46 ± 0.03 eV
reaction energy: -0.11 ± 0.03 eV

reactant: OC1(/C(C#CCl)=C\F)CCN1
product: CCNC(=O)/C(C#CCl)=C\F
barrier: 3.50 ± 0.03 eV
reaction energy: -1.24 ± 0.03 eV